Isomers, calculated energies in kJ/mol (gas phase, no zero-point energy; best shapes found; from a machine-learned potential, ±1.9 kJ/mol)

C=CC#C/C=C\C(=O)CO < C=CC#CC1C=C(O)CO1 < C=C/C=C1C=C\1C(=O)CO < C=CC#CC=C=C(O)CO
0, 44, 110, 122

C=C1C[C@H]1[C@](C)(CC)N=O < CC[C@]1(C)NOCC2=C[C@H]21 < CC[C@@]1(C)[C@@H]2C[C@@]23CON31
0, 39, 59